Calculated reaction path (gas phase, electronic energies; ±2 kJ/mol)

C=C1OC(Br)/C1=N\C → Br.C=NC1=COC1=C (loss of hydrogen bromide)

14
reactant, positions in Å
C -2.73 -0.26 0.25
C -1.55 0.20 -0.13
O -1.26 1.30 -0.94
C 0.14 1.11 -0.83
Br 1.03 2.56 0.10
C -0.12 -0.13 0.02
N 0.53 -1.04 0.60
C 1.98 -1.00 0.47
H -3.64 0.22 -0.06
H -2.77 -1.13 0.88
H 0.63 1.01 -1.80
H 2.41 -1.78 1.09
H 2.27 -1.19 -0.57
H 2.38 -0.03 0.77

14
transition state, 204 kJ/mol above the reactant
C -2.79 -0.36 0.29
C -1.62 -0.06 -0.23
O -1.36 0.94 -1.24
C -0.05 0.64 -1.17
Br 1.75 2.22 0.63
C -0.18 -0.37 -0.20
N 0.61 -1.02 0.62
C 1.94 -0.80 0.48
H -3.68 0.17 -0.01
H -2.85 -1.13 1.04
H 0.68 1.13 -1.79
H 2.57 -1.34 1.17
H 2.35 -0.67 -0.52
H 1.97 0.48 0.78

14
product, 96 kJ/mol relative to the reactant
C -2.27 0.57 0.60
C -1.41 0.26 -0.35
O -1.68 0.17 -1.75
C -0.33 -0.16 -1.91
Br 0.70 0.58 3.35
C -0.01 -0.10 -0.60
N 1.07 -0.23 0.26
C 2.18 -0.71 -0.15
H -3.30 0.79 0.36
H -1.94 0.61 1.62
H 0.09 -0.33 -2.89
H 3.00 -0.77 0.55
H 2.33 -1.06 -1.17
H 0.88 0.23 1.94

Bond lengths, start to saddle to product (Å; atoms in order): C4–Br5 1.94, 3.00, 5.42; C8–H14 1.09, 1.31, 2.64; Br5–H14 3.00, 1.76, 1.47


C=NC1C=C1ON → NOC1=CC=NC1 ([1,3] shift of a group)

13
reactant, positions in Å
C 1.75 0.84 0.50
N 0.84 1.68 0.23
C -0.43 1.16 -0.20
C -0.60 0.66 -1.63
C -0.64 -0.22 -0.68
O -0.79 -1.52 -0.38
N -0.70 -1.71 1.05
H 1.59 -0.24 0.44
H 2.73 1.19 0.81
H -1.24 1.72 0.26
H -0.66 0.96 -2.65
H -0.16 -2.56 1.12
H -1.65 -1.97 1.31

13
transition state, 105 kJ/mol above the reactant
C 1.49 1.25 1.03
N 0.80 1.99 0.28
C -0.37 1.60 -0.34
C -0.52 0.61 -1.36
C -0.29 -0.37 -0.47
O -0.93 -1.53 -0.49
N -0.45 -2.42 0.56
H 1.12 0.26 1.31
H 2.45 1.60 1.37
H -1.16 2.33 -0.20
H -1.08 0.70 -2.28
H 0.22 -3.01 0.07
H -1.27 -3.00 0.71

13
product, -252 kJ/mol relative to the reactant
C 0.60 0.61 0.69
N 0.28 2.00 0.41
C -0.60 1.98 -0.54
C -0.96 0.66 -1.02
C -0.23 -0.19 -0.27
O -0.25 -1.54 -0.38
N 0.62 -2.14 0.59
H 0.36 0.37 1.73
H 1.67 0.44 0.56
H -1.00 2.90 -0.93
H -1.66 0.41 -1.80
H 1.20 -2.75 0.03
H -0.00 -2.75 1.11

Changing bonds at start, saddle and product (Å; atoms numbered as listed): C3–C5 1.48, 1.97, 2.22; C1–C5 2.87, 2.83, 1.50


CN1C(=N)CC=C1F → C[N+]1=C(F)CC=C1[NH-] ([1,2] hydrogen shift)

15
reactant, positions in Å
C 0.62 1.74 -0.91
N 0.17 0.45 -0.44
C -0.06 0.17 0.89
N 0.09 1.05 1.80
C -0.50 -1.29 0.96
C -0.44 -1.75 -0.47
C -0.05 -0.69 -1.18
F 0.14 -0.59 -2.49
H 0.59 1.74 -1.99
H 1.63 1.95 -0.57
H -0.04 2.51 -0.52
H -0.14 0.66 2.71
H 0.17 -1.85 1.62
H -1.50 -1.36 1.38
H -0.68 -2.72 -0.86

15
transition state, 251 kJ/mol above the reactant
C 0.74 1.69 -0.80
N 0.14 0.43 -0.40
C -0.31 0.22 0.94
N -0.24 1.21 1.76
C -0.72 -1.14 0.96
C -0.44 -1.75 -0.40
C 0.04 -0.67 -1.14
F 0.42 -0.66 -2.41
H 0.77 1.74 -1.88
H 1.75 1.76 -0.39
H 0.14 2.48 -0.37
H -0.60 0.94 2.66
H 0.38 -1.94 0.45
H -1.17 -1.68 1.77
H -0.88 -2.63 -0.81

15
product, 147 kJ/mol relative to the reactant
C 0.68 1.72 -0.81
N 0.23 0.42 -0.36
C -0.40 0.21 0.99
N -0.50 1.32 1.66
C -0.66 -1.14 1.05
C -0.25 -1.83 -0.22
C 0.29 -0.69 -0.99
F 0.81 -0.77 -2.19
H 0.66 1.76 -1.90
H 1.68 1.90 -0.44
H 0.01 2.45 -0.36
H -0.93 1.15 2.56
H 0.54 -2.58 -0.13
H -1.12 -1.65 1.88
H -1.06 -2.28 -0.81

Bond lengths, start to saddle to product (Å; atoms in order): C5–H13 1.09, 1.46, 2.21; C6–H13 2.18, 1.20, 1.10